Calculated reactions, lowest barriers found (electronic energies, gas phase; relative to separate molecules; products apart, ions in contact; closed-shell steps only)

BN/C(C)=C/C.CCOCl
* BN[C@@]1(C)[C@H](C)[O+]1CC.[Cl-], activation energy 99 ± 3 kJ/mol, reaction energy 31 ± 3 kJ/mol


C=CON(C)CO
* C=NCO.CC=O, activation energy 120 ± 2 kJ/mol, reaction energy -102 ± 2 kJ/mol  (loss of acetaldehyde)
* C/N=C/O.CC=O, activation energy 126 ± 2 kJ/mol, reaction energy -161 ± 2 kJ/mol  (loss of acetaldehyde)
* C=CONC.C=O, activation energy 204 ± 2 kJ/mol, reaction energy 90 ± 2 kJ/mol  (loss of formaldehyde)
* CC1OCN(C)O1, activation energy 223 ± 2 kJ/mol, reaction energy -53 ± 2 kJ/mol


CB(N)C1=C(C)C1
* CCC#CB(C)N, activation energy 300 ± 9 kJ/mol, reaction energy -84 ± 2 kJ/mol
* CB1N[C@@]12C[C@H]2C, activation energy 332 ± 2 kJ/mol, reaction energy 108 ± 2 kJ/mol
* CB=N.CC1=CC1, activation energy 334 ± 2 kJ/mol, reaction energy 172 ± 2 kJ/mol
* C.CC1=C(B=N)C1, activation energy 344 ± 2 kJ/mol, reaction energy 143 ± 2 kJ/mol  (loss of methane)


C=C(C)BC1=NOC1(C)C
* C=C(C)BC#N.CC(C)=O, activation energy 178 ± 9 kJ/mol, reaction energy -178 ± 3 kJ/mol  (retro-[2+2] cycloaddition)